Calculated reactions, lowest barriers found (electronic energies, gas phase; reactants and products apart; closed-shell steps only)

reaction, barrier, reaction energy (kJ/mol)
CC(=O)C(C)(O)CF>>CCC(=O)C(C)=O.F,297 ± 2,15 ± 2
CC(=O)C(C)(O)CF>>C=C(CF)C(C)=O.O,308 ± 2,75 ± 2
CC(=O)C(C)(O)CF>>CC(=O)/C(C)=C\F.O,327 ± 2,62 ± 2
CC(=O)C(C)(O)CF>>CC(=O)CF.CC=O,405 ± 2,83 ± 2
C/C=N\CC=C(O)O>>C/C=N\CC=C=O.O,231 ± 2,79 ± 2
C=C(S)C(=O)C(C)=S>>CC(=S)C1(O)CC1=S,167 ± 2,106 ± 2
C=C(S)C(=O)C(C)=S>>C=C1SSC(C)C1=O,181 ± 9,-80 ± 2
C=C(S)C(=O)C(C)=S>>C=C(S)C1(O)SC1=C,200 ± 2,80 ± 2
C=C(S)C(=O)C(C)=S>>C=C=S.CC(S)=C=O,210 ± 2,135 ± 2
C=C(S)C(=O)C(C)=S>>CC1SCC(=S)C1=O,241 ± 9,-56 ± 2
C=C(S)C(=O)C(C)=S>>C=C1SC1=O.CC=S,248 ± 2,144 ± 2
C=C(S)C(=O)C(C)=S>>CC(=S)C(=O)C(C)=S,251 ± 2,-5 ± 2
C=C(S)C(=O)C(C)=S>>C=C(S)C(=O)C(=C)S,263 ± 3,19 ± 2
CCCC(Br)(SS)C1=C(C)C1>>Br.CCC/C(SS)=C1C=C\1C,174 ± 3,85 ± 3
CCCC(Br)(SS)C1=C(C)C1>>C=CC.CC1C/C1=C(/Br)SS,245 ± 3,62 ± 3
CCCC(Br)(SS)C1=C(C)C1>>CCCC1(SS)C(C)=C1CBr,253 ± 4,-15 ± 3
CC[C@@H](F)[SiH2][C@@](C)(S)CO>>C=C(C)S.CCC(F)[SiH2]O,180 ± 3,-50 ± 3
CC[C@@H](F)[SiH2][C@@](C)(S)CO>>CCC[Si@H](F)[C@@](C)(S)CO,181 ± 3,-238 ± 3
CC[C@@H](F)[SiH2][C@@](C)(S)CO>>CC[C@@H](F)[Si@@H](S)[C@@H](C)CO,252 ± 3,-103 ± 3
CC[C@@H](F)[SiH2][C@@](C)(S)CO>>CCC(F)[SiH2]/C(C)=C/O.S,300 ± 9,59 ± 3
CC[C@@H](F)[SiH2][C@@](C)(S)CO>>C=O.CC[C@@H](F)[SiH2][C@@H](C)S,383 ± 3,90 ± 3
C/N=C/OCl.COC/C=C\N>>C=N[C@@H](OCl)[C@@H](CN)COC,146 ± 3,-59 ± 3
C/N=C/OCl.COC/C=C\N>>C=N[C@@H](OCl)[C@@H](N)CCOC,160 ± 3,-61 ± 3